Computed reactions, easiest found (gas phase, no zero-point energy; products apart; closed-shell steps only)

**CC[C@H](C)[C@@H]1O[C@H]1C**

| product | barrier (kcal/mol) | reaction energy (kcal/mol) | kind |
|---|---|---|---|
| CCC(=O)C(C)CC | 62.7 ± 2.0 | -24.4 ± 0.3 |  |
| C=C[C@@H](O)[C@@H](C)CC | 62.8 ± 0.3 | -6.3 ± 0.3 |  |
| CCC(C)CC(C)=O | 62.9 ± 2.0 | -24.0 ± 0.3 |  |
| CC/C(C)=C/C(C)O | 63.7 ± 0.3 | -9.8 ± 0.3 |  |

**CCC(F)(CC)C(O)F**

| product | barrier (kcal/mol) | reaction energy (kcal/mol) | kind |
|---|---|---|---|
| CCC(F)(C=O)CC.F | 47.6 ± 0.6 | +12.4 ± 0.6 | loss of hydrogen fluoride |
| C/C=C(/CC)C(O)F.F | 57.6 ± 0.7 | +17.8 ± 0.6 | loss of hydrogen fluoride |
| CCC(CC)=C(O)F.F | 67.8 ± 0.6 | +19.0 ± 0.6 | loss of hydrogen fluoride |
| CCC(F)(CC)C(=O)F.[H][H] | 88.7 ± 0.7 | +18.5 ± 0.6 | loss of hydrogen |

**NC1=CC1C(=O)Cl**

| product | barrier (kcal/mol) | reaction energy (kcal/mol) | kind |
|---|---|---|---|
| [NH2+]=C=C/C=C(\[O-])Cl | 21.1 ± 0.5 | +3.1 ± 0.5 | ring opening |
| Cl.NC1=CC1=C=O | 45.4 ± 0.5 | +46.8 ± 0.5 | loss of hydrogen chloride |
| N=C1[C@H]2[C@@H]1[C@]2(O)Cl | 56.1 ± 0.5 | +20.7 ± 0.5 |  |